Calculated reaction path (gas phase, electronic energies; ±1.4 kcal/mol)

C=CCC1(O)C(=C)[Si]1(C)C → C=CCC(=O)[Si](C)(C)C=C

Start (Å)
C 1.0 0.0 -3.5
C 0.5 -0.6 -2.4
C 1.0 -0.6 -1.1
C 0.2 0.4 -0.2
O 0.2 1.7 -0.7
C -1.2 -0.1 0.2
C -2.4 -0.2 -0.4
Si -0.1 0.1 1.6
C -0.4 1.5 2.7
C 0.7 -1.4 2.5
H 1.9 0.6 -3.4
H 0.5 -0.0 -4.5
H -0.4 -1.2 -2.6
H 2.0 -0.2 -1.1
H 1.0 -1.5 -0.6
H -0.0 1.7 -1.6
H -3.3 -0.6 0.1
H -2.5 0.0 -1.5
H -0.7 2.4 2.1
H 0.5 1.8 3.2
H -1.1 1.3 3.5
H 0.9 -2.2 1.7
H 0.0 -1.8 3.2
H 1.6 -1.1 2.9

Saddle point (Å), 40 kcal/mol above the start
C 1.6 0.2 -3.5
C 1.2 -0.3 -2.3
C 1.6 0.1 -1.0
C 0.5 0.7 -0.2
O -0.1 1.7 -0.7
C -2.0 0.3 0.3
C -2.8 -0.5 -0.3
Si -0.4 0.1 1.3
C -0.5 1.3 2.8
C 0.2 -1.6 1.9
H 2.4 0.9 -3.5
H 1.3 -0.2 -4.4
H 0.4 -1.0 -2.3
H 2.4 0.8 -1.1
H 2.0 -0.7 -0.4
H -1.1 1.7 -0.4
H -3.7 -0.2 -0.8
H -2.6 -1.6 -0.3
H -0.7 2.3 2.5
H 0.5 1.3 3.3
H -1.3 1.0 3.5
H 0.3 -2.3 1.0
H -0.6 -2.0 2.5
H 1.1 -1.5 2.4

Product (Å), -31 kcal/mol from the start
C 1.1 -0.1 -3.3
C 1.0 -0.4 -2.0
C 1.9 0.3 -1.0
C 1.0 1.1 -0.0
O 1.1 2.3 0.0
C -1.9 0.3 0.1
C -2.6 -0.8 -0.2
Si -0.3 0.3 1.1
C -0.4 1.4 2.6
C 0.2 -1.5 1.5
H 1.8 0.6 -3.7
H 0.5 -0.6 -4.0
H 0.3 -1.1 -1.7
H 2.6 1.0 -1.4
H 2.4 -0.5 -0.4
H -2.3 1.3 -0.2
H -3.5 -0.7 -0.7
H -2.3 -1.8 0.1
H -0.6 2.4 2.3
H 0.5 1.3 3.2
H -1.3 1.0 3.3
H 0.3 -2.1 0.6
H -0.6 -1.9 2.1
H 1.1 -1.5 2.1

Changing bonds at start, saddle and product (Å; atoms numbered as listed): C4–C6 1.54, 2.57, 3.04; O5–H16 0.96, 1.04, 3.61; C6–H16 2.82, 1.77, 1.09


C#C/C(CC)=N\N=C → CCC1=C=CCN=N1 (ring closure (ring of 6))

Start (Å)
C 0.9 -1.3 -2.0
C 0.2 -0.8 -1.1
C -0.6 -0.3 -0.1
C -0.6 -0.9 1.3
C 0.8 -0.8 1.9
N -1.3 0.8 -0.2
N -1.4 1.3 -1.5
C -0.8 2.5 -1.6
H 1.5 -1.7 -2.7
H -0.8 -2.0 1.1
H -1.3 -0.5 1.9
H 1.1 0.2 2.1
H 1.6 -1.3 1.3
H 0.8 -1.4 2.9
H -0.3 2.9 -0.8
H -0.9 3.0 -2.5

Saddle point (Å), 33 kcal/mol above the start
C 0.5 -0.0 -2.0
C 0.3 -0.7 -1.0
C -0.6 -0.3 0.1
C -0.7 -0.9 1.4
C 0.6 -0.9 2.2
N -1.4 0.7 -0.2
N -1.4 1.2 -1.4
C -0.2 1.6 -2.0
H 1.2 -0.1 -2.9
H -1.0 -2.0 1.3
H -1.5 -0.4 2.0
H 0.9 0.2 2.3
H 1.4 -1.4 1.6
H 0.6 -1.4 3.1
H 0.5 2.1 -1.3
H -0.3 2.0 -2.9

Product (Å), 32 kcal/mol from the start
C 0.5 0.1 -2.0
C 0.3 -0.7 -1.0
C -0.6 -0.3 0.1
C -0.7 -0.9 1.4
C 0.6 -0.9 2.2
N -1.3 0.7 -0.2
N -1.4 1.3 -1.4
C -0.2 1.5 -2.0
H 1.3 0.0 -2.7
H -1.0 -2.0 1.3
H -1.5 -0.4 2.0
H 0.9 0.1 2.3
H 1.4 -1.4 1.6
H 0.5 -1.4 3.1
H 0.5 2.1 -1.4
H -0.3 1.9 -3.0

Changing bonds at start, saddle and product (Å; atoms numbered as listed): C1–C8 4.12, 1.78, 1.63